Loss of methane: 6 computed examples (electronic energies, gas phase; products apart; closed-shell steps only; from a machine-learned potential)

barrier, reaction energy in kcal/mol
C/N=N\C(C)CSC | C.C=N/N=C/CSC | 77 ± 1 | +5 ± 1
CO[SiH2]C[Si](C)(C)C | C.CO[SiH2]C=[Si](C)C | 84 ± 1 | +45 ± 1
CC(=O)C(Cl)OCO | C.O=C1OCOC1Cl | 78 ± 1 | 0 ± 1
CC1(P)CC1 | C.P=C1CC1 | 98 ± 2 | +29 ± 1
C=C[SiH2]C | C.C1=C[SiH2]1 | 102 ± 1 | +43 ± 1
CCCN(CN)C(C)=N | C.CCCN(C#N)CN | 106 ± 1 | +16 ± 1